Retro-[4+2] cycloaddition, calculated barrier (electronic energies, gas phase; closed-shell steps only; ±0.6 kcal/mol)

(barrier; kcal/mol)
C[SiH2]N1CC(C)=NCC1C | C/C=N/[SiH2]C.C=NC(=C)C | 60.5
CCC1=C(C)C(C)OCO1 | C/C=C(/C)C(=O)CC.C=O | 40.0
CSC1=C(C)N(S)CCC1 | C=C.C=C(SC)/C(C)=N/S | 58.2
COC1C=NCCO1 | C=N/C=C/OC.C=O | 54.1
NC1=C(N)OCNC1 | C=C(N)C(N)=O.C=N | 29.5
CCC(C)C1=C(C)SCCC1 | C=C.C=C(C(C)=S)C(C)CC | 58.9